Isomers by computed energy, kcal/mol (gas phase, no zero-point energy; best shapes found; ±0.7 kcal/mol)

| isomer | energy |
|---|---|
| CC#C[C@]1(C)OCC[C@H]1Br | 0.0 |
| C=C[C@@H](Br)[C@@](C)(O)C#CC | 7.5 |
| CC#C[C@]1(C)O[C@H](C)[C@H]1Br | 12.9 |
| C=C[C@@H](Br)[C@@]1(C)O/C1=C/C | 14.1 |

---

| isomer | energy |
|---|---|
| CCC1OPCSC1=O | 0.0 |
| O=C1CCCOPCS1 | 1.5 |
| O[C@@]12CC[C@@H]1OPCS2 | 14.9 |
| O=C1CCC1OPCS | 26.1 |

---

| isomer | energy |
|---|---|
| C=NCC1C=CC=CC1=O | 0.0 |
| C/C=N/Oc1ccccc1 | 5.3 |
| C=CNOc1ccccc1 | 18.9 |
| c1ccc(ON2CC2)cc1 | 30.0 |
| C1=CC=CCC=1ON1CC1 | 104.9 |

---

| isomer | energy |
|---|---|
| C=NC(F)c1cccs1 | 0.0 |
| F/N=C\C=C1/CC=CS1 | 45.9 |
| FN1CC1c1cccs1 | 52.7 |